Computed reactions and barriers (gas phase, no zero-point energy; relative to separate molecules; products apart, ions in contact; closed-shell steps only; from a machine-learned potential)

reactant: NOC(=[O:1])[C:2]1(F)[SiH2]O[NH:4][CH2:3]1
product: NO/C([OH:1])=[C:2](\F)[SiH2]O[N:4]=[CH2:3]
bonds: broken C2-C3, N4-H5; formed O1-H5
barrier: 48.4 ± 0.7 kcal/mol
reaction energy: 25.6 ± 0.7 kcal/mol

reactant: NOC(=O)C1(F)C[NH:1]O[SiH2:2]1
product: NOC(=O)C1(F)C[NH2+:1]O[SiH-:2]1
bonds: broken Si2-H3; formed N1-H3
barrier: 57.1 ± 0.7 kcal/mol
reaction energy: 36.4 ± 0.7 kcal/mol

reactant: NOC(=O)C1(F)C[NH:1][O:2][SiH2:3]1
product: NOC(=O)[C@@]1(F)C[NH:1][Si@H:3]1[OH:2]
bonds: broken N1-O2, Si3-H4; formed N1-Si3, O2-H4
barrier: 57.2 ± 2.1 kcal/mol
reaction energy: -59.6 ± 0.7 kcal/mol

reactant: NOC(=O)C1(F)[SiH2][O:3][NH:2][CH2:1]1
product: NOC(=O)C(F)([SiH2][OH:3])[CH:1]=[NH:2]
bonds: broken C1-H4, N2-O3; formed O3-H4
barrier: 66.0 ± 2.1 kcal/mol
reaction energy: -37.5 ± 0.7 kcal/mol

reactant: NOC(=O)[C:1]1([F:2])[SiH2]ON[CH2:3]1
product: NOC(=O)[C:1]1=[CH:3]NO[SiH2]1.[FH:2]
bonds: broken C1-F2, C3-H4; formed F2-H4
barrier: 66.4 ± 0.7 kcal/mol
reaction energy: -4.9 ± 0.7 kcal/mol

reactant: NOC(=O)[C:1]1([F:2])CNO[SiH2:3]1
product: NOC(=O)[C:1]1=[SiH:3]ONC1.[FH:2]
bonds: broken C1-F2, Si3-H4; formed F2-H4
barrier: 76.7 ± 0.7 kcal/mol
reaction energy: 26.4 ± 0.7 kcal/mol

reactant: CC/C(=C/[SH:1])C(CO)=[O:2]
product: CC/C(C=[S:1])=C(\CO)[OH:2]
bonds: broken S1-H3; formed O2-H3
barrier: 6.4 ± 0.6 kcal/mol
reaction energy: 2.5 ± 0.6 kcal/mol

reactant: CC/C(=[CH:1]/S)[C:2](=O)[CH2:3][OH:4]
product: CCC([CH2:1]S)=[C:2]=O.[CH2:3]=[O:4]
bonds: broken C2-C3, O4-H5; formed C1-H5
barrier: 61.3 ± 0.7 kcal/mol
reaction energy: 30.7 ± 0.6 kcal/mol

reactant: CC/C(C(=[O:2])[CH2:3][OH:4])=[CH:1]/S
product: CC/C(=C(\[OH:2])[CH:3]=[O:4])[CH2:1]S
bonds: broken C3-H5, O4-H6; formed C1-H5, O2-H6
barrier: 64.8 ± 0.7 kcal/mol
reaction energy: -1.1 ± 0.6 kcal/mol

reactant: CC/[C:1](C(=O)C[OH:3])=[CH:2]/S
product: CC[C:1]1([CH2:2]S)C(=O)C[O:3]1
bonds: broken O3-H4; formed C1-O3, C2-H4
barrier: 73.0 ± 0.6 kcal/mol
reaction energy: 11.5 ± 0.6 kcal/mol

reactant: C/C(N=[CH2:1])=[CH:2]/C.O[CH:3]1CC1(Cl)Cl
product: C/C(=N/[CH2:1][C:3]1(O)CC1(Cl)Cl)[CH2:2]C
bonds: broken C3-H4; formed C1-C3, C2-H4
barrier: 55.9 ± 0.8 kcal/mol
reaction energy: -30.5 ± 0.8 kcal/mol

reactant: C=[C:1]1C(CC)=C(OC)[CH:2]1C
product: C=[C:1]=C(CC)/C(OC)=[CH:2]/C
bonds: broken C1-C2
barrier: 41.9 ± 0.4 kcal/mol
reaction energy: 11.1 ± 0.4 kcal/mol

reactant: C=C1C(C)C(O[CH3:2])=[C:1]1CC
product: C=C1[C@@H](C)/C(=[O+]/[CH2-:2])[C@@H:1]1CC
bonds: broken C2-H3; formed C1-H3
barrier: 68.0 ± 0.4 kcal/mol
reaction energy: 54.0 ± 0.4 kcal/mol

reactant: CCC1=[C:2](O[CH3:3])C(C)C1=[CH2:1]
product: CCC1=C([CH3:1])[C@H](C)[C@:2]12O[CH2:3]2
bonds: broken C3-H4; formed C1-H4, C2-C3
barrier: 87.3 ± 0.4 kcal/mol
reaction energy: 4.1 ± 0.4 kcal/mol

reactant: C=C1C(C)[C:3](OC)=[C:1]1C[CH3:2]
product: C=C1[C@@H](C)[C@H:3](OC)[C:1]12C[CH2:2]2
bonds: broken C2-H4; formed C1-C2, C3-H4
barrier: 88.1 ± 2.0 kcal/mol
reaction energy: 12.2 ± 0.4 kcal/mol

reactant: CC[C:3]1=C(OC)C(C)[C:2]1=[CH2:1]
product: CC/[CH:3]=C(\OC)C(C)[C:2]#[CH:1]
bonds: broken C1-H4, C2-C3; formed C3-H4
barrier: 106.7 ± 0.4 kcal/mol
reaction energy: 16.3 ± 0.4 kcal/mol

reactant: C=[C:1]1C(C)C(OC)=[C:2]1[CH2:3]C
product: C=[CH:1]C(C)C(OC)=[C:2]=[CH:3]C
bonds: broken C1-C2, C3-H4; formed C1-H4
barrier: 110.4 ± 0.4 kcal/mol
reaction energy: 13.2 ± 0.4 kcal/mol

reactant: C[C@H](Br)[C@@H:3](C)S.F/C=N\[O:1][F:2]
product: CC(Br)[C:3](C)=[SH+].F/C=N\[O-:1].[FH:2]
bonds: broken O1-F2, C3-H4; formed F2-H4
barrier: 19.6 ± 0.8 kcal/mol
reaction energy: -45.8 ± 0.8 kcal/mol

reactant: C[C@H](Br)[C@@H](C)[SH:3].F/C=N\[O:1][F:2]
product: C[C@H](Br)[C@@H](C)[S-:3].FC=[N+]=[O:1].[FH:2]
bonds: broken O1-F2, S3-H4; formed F2-H4
barrier: 23.7 ± 2.1 kcal/mol
reaction energy: -29.9 ± 2.1 kcal/mol

reactant: CC[C:1]1=C(O)C(Cl)=C(C=O)[CH2:2]1
product: CC[CH:1]1C(O)=C(Cl)C(C=O)=[CH:2]1
bonds: broken C2-H3; formed C1-H3
barrier: 32.4 ± 0.8 kcal/mol
reaction energy: 3.4 ± 0.8 kcal/mol

reactant: CCC1=C(O)C(Cl)=[C:1](C=O)[CH2:2]1
product: CCC1=[CH:2][CH:1](C=O)C(Cl)=C1O
bonds: broken C2-H3; formed C1-H3
barrier: 34.7 ± 0.8 kcal/mol
reaction energy: 2.5 ± 0.8 kcal/mol

reactant: O=CC1=C(Cl)C([OH:3])=C([CH2:2][CH3:1])C1
product: O=CC1=C(Cl)C(=[O:3])C(=[CH2:2])C1.[CH4:1]
bonds: broken C1-C2, O3-H4; formed C1-H4
barrier: 72.1 ± 0.8 kcal/mol
reaction energy: 11.5 ± 0.8 kcal/mol

reactant: CC[C:1]1=C(O)C(Cl)=C(C=[O:2])C1
product: CC[C:1]12CC(=C[O:2]1)C(Cl)=C2O
bonds: formed C1-O2
barrier: 78.4 ± 0.8 kcal/mol
reaction energy: 76.4 ± 0.8 kcal/mol

reactant: CCC1=[C:1]([OH:2])[C:3](Cl)=C(C=O)C1
product: CCC(C/C(C=O)=[CH:3]/Cl)=[C:1]=[O:2]
bonds: broken C1-C3, O2-H4; formed C3-H4
barrier: 99.0 ± 0.8 kcal/mol
reaction energy: 19.8 ± 0.8 kcal/mol

reactant: C=C1B(C)[CH2:1][C@@H:2]([NH2:3])[C@@H]1C
product: C=C1B(C)[CH:1]=[CH:2]C1C.[NH3:3]
bonds: broken C1-H4, C2-N3; formed N3-H4
barrier: 50.3 ± 0.6 kcal/mol
reaction energy: 9.9 ± 0.6 kcal/mol

reactant: C=[C:1]1[C@@H]([CH3:3])[C@H](N)C[B:2]1C
product: C=[CH:1][C@@H]1[C@H](N)C[B:2](C)[CH2:3]1
bonds: broken C1-B2, C3-H4; formed C1-H4, B2-C3
barrier: 78.4 ± 0.6 kcal/mol
reaction energy: 5.0 ± 0.6 kcal/mol

reactant: CB1C[C@@H](N)[C@H:3](C)[C:2]1=[CH2:1]
product: CB(CC(N)[CH2:3]C)[C:2]#[CH:1]
bonds: broken C1-H4, C2-C3; formed C3-H4
barrier: 92.0 ± 2.1 kcal/mol
reaction energy: 23.8 ± 0.6 kcal/mol

reactant: C=C1B(C)[CH2:1][C@H:2]([NH2:3])[C@H]1C
product: C=C(B(C)[CH3:1])C(C)[CH:2]=[NH:3]
bonds: broken C1-C2, N3-H4; formed C1-H4
barrier: 94.3 ± 0.6 kcal/mol
reaction energy: 12.4 ± 0.6 kcal/mol

reactant: C=C1B(C)C[C@@H:1]([NH2:2])[C@@H:3]1C
product: C=C(B(C)C[CH:1]=[NH:2])[CH2:3]C
bonds: broken C1-C3, N2-H4; formed C3-H4
barrier: 96.8 ± 0.6 kcal/mol
reaction energy: 13.0 ± 0.6 kcal/mol

reactant: CO/C(=[N:1]\OC)[O:2][CH2:3][SH:4]
product: COC([NH:1]OC)=[O:2].[CH2:3]=[S:4]
bonds: broken O2-C3, S4-H5; formed N1-H5
barrier: 20.3 ± 0.6 kcal/mol
reaction energy: -0.1 ± 0.6 kcal/mol

reactant: CO/N=C(\OC)[O:1][CH2:2][SH:3]
product: CO/N=C(\OC)[OH:1].[CH2:2]=[S:3]
bonds: broken O1-C2, S3-H4; formed O1-H4
barrier: 50.0 ± 0.6 kcal/mol
reaction energy: 17.9 ± 0.6 kcal/mol

reactant: CO/N=[C:1](/OC[SH:3])[O:2]C
product: CO/N=[C:1]1/OC[S:3]1.C[OH:2]
bonds: broken C1-O2, S3-H4; formed C1-S3, O2-H4
barrier: 59.1 ± 0.6 kcal/mol
reaction energy: 18.6 ± 0.6 kcal/mol